Lowest calculated barriers found (gas phase, electronic energies; ±0.5 kcal/mol)

From C=C1BCC1(C)C
  C=C(C)C(=C)BC   activation energy 47 kcal/mol, ΔE -11 kcal/mol
  C=CC1(C)CBC1   activation energy 63 kcal/mol, ΔE 2 kcal/mol